Computed reactions, easiest found (electronic energies, gas phase; reactants and products apart)

O=C1CC[C@H]([C@H]2CO2)N1
- OC1=N[C@@H]([C@H]2CO2)CC1: barrier 53 ± 1 kcal/mol, reaction energy 12 ± 1 kcal/mol
- O=CCC1CCC(=O)N1: barrier 61 ± 2 kcal/mol, reaction energy -23 ± 1 kcal/mol
- CC(=O)C1CCC(=O)N1: barrier 62 ± 2 kcal/mol, reaction energy -27 ± 1 kcal/mol
- O=C1CC/C(=C\CO)N1: barrier 66 ± 1 kcal/mol, reaction energy -15 ± 1 kcal/mol
- N=C(CCC=O)C1CO1: barrier 91 ± 1 kcal/mol, reaction energy 27 ± 1 kcal/mol
- N=C1CC/C=C\OCO1: barrier 93 ± 1 kcal/mol, reaction energy 17 ± 1 kcal/mol
- CCC(=O)/N=C/C1CO1: barrier 115 ± 1 kcal/mol, reaction energy 23 ± 1 kcal/mol

* * *

C[Si](C)(C)C1CCC(=O)N1
- C[Si](C)(C)C1CCC(O)=N1: barrier 51 ± 1 kcal/mol, reaction energy 11 ± 1 kcal/mol
- CC1CCC(=O)N[Si]1(C)C: barrier 82 ± 1 kcal/mol, reaction energy -21 ± 1 kcal/mol
- C[Si](C)(C)C(=N)CCC=O: barrier 87 ± 1 kcal/mol, reaction energy 28 ± 1 kcal/mol
- C[Si](C)(C)/C=C/CC(N)=O: barrier 90 ± 1 kcal/mol, reaction energy 9 ± 1 kcal/mol
- C[Si](C)(C)[C-]1CCC(O)=[NH+]1: barrier 100 ± 1 kcal/mol, reaction energy 54 ± 1 kcal/mol
- C=C(O)NC(=C)[Si](C)(C)C: barrier 105 ± 1 kcal/mol, reaction energy 38 ± 1 kcal/mol

* * *

CC(C)(C)C1(N)CC=CC1=S
- C=C/C=C1/SC1(N)C(C)(C)C: barrier 43 ± 1 kcal/mol, reaction energy 20 ± 1 kcal/mol
- CC(C)(C)[C@]12CC=C[C@@]1(S)N2: barrier 52 ± 1 kcal/mol, reaction energy 19 ± 1 kcal/mol
- CC(C)C.NC1=CC=CC1=S: barrier 60 ± 2 kcal/mol, reaction energy 20 ± 1 kcal/mol
- CC(C)(C)C(=N)C/C=C\C=S: barrier 75 ± 2 kcal/mol, reaction energy 16 ± 1 kcal/mol
- C/C=C\C(=S)C(=N)C(C)(C)C: barrier 97 ± 1 kcal/mol, reaction energy 16 ± 1 kcal/mol

* * *

CC1=C(C)[Si@H](N)O[C@H]1F
- C/C(C=O)=C(\C)[SiH](N)F: barrier 40 ± 1 kcal/mol, reaction energy -9 ± 1 kcal/mol
- Cc1co[si](N)c1C.F: barrier 68 ± 1 kcal/mol, reaction energy 43 ± 1 kcal/mol
- C/C=C(/C)C(F)O[Si-]=[NH2+]: barrier 81 ± 2 kcal/mol, reaction energy 29 ± 1 kcal/mol

* * *

N=C(O)/C(F)=C1\SC1P
- OC1=C(F)/C(=C\P)SN1: barrier 33 ± 2 kcal/mol, reaction energy 2 ± 1 kcal/mol
- N=C(O)/C(F)=C(\S)C=P: barrier 44 ± 2 kcal/mol, reaction energy -8 ± 1 kcal/mol
- N/C(O)=C(/F)[C@]12P[C@H]1S2: barrier 59 ± 1 kcal/mol, reaction energy 17 ± 1 kcal/mol
- N#C/C(F)=C1\SC1P.O: barrier 70 ± 1 kcal/mol, reaction energy 15 ± 1 kcal/mol

* * *

O=C1CCC(CCO)N1
- OCCC1CCC(O)=N1: barrier 53 ± 1 kcal/mol, reaction energy 10 ± 1 kcal/mol
- OCCC1CC=C(O)N1: barrier 80 ± 1 kcal/mol, reaction energy 28 ± 1 kcal/mol
- N=C(O)CC/C=C/CO: barrier 80 ± 1 kcal/mol, reaction energy 28 ± 1 kcal/mol
- O[C@H]1C[C@H]2CC[C@]1(O)N2: barrier 91 ± 1 kcal/mol, reaction energy 16 ± 1 kcal/mol
- N=C(CCO)CCC=O: barrier 92 ± 1 kcal/mol, reaction energy 27 ± 1 kcal/mol
- C=O.CC1CCC(=O)N1: barrier 95 ± 1 kcal/mol, reaction energy 19 ± 1 kcal/mol
- N=CCCC(=O)CCO: barrier 103 ± 1 kcal/mol, reaction energy 26 ± 1 kcal/mol
- CCC(=O)/N=C/CCO: barrier 113 ± 1 kcal/mol, reaction energy 24 ± 1 kcal/mol
- CCC(=O)/N=C\CCO: barrier 113 ± 1 kcal/mol, reaction energy 25 ± 1 kcal/mol
- C=C(O)NC(=C)CCO: barrier 115 ± 2 kcal/mol, reaction energy 40 ± 1 kcal/mol

* * *

NC1=C(F)SC1
- C=C(N)C(F)=S: barrier 25 ± 1 kcal/mol, reaction energy -15 ± 1 kcal/mol
- NC1=C(SF)C1: barrier 92 ± 1 kcal/mol, reaction energy 36 ± 1 kcal/mol
- CSC(F)=C=N: barrier 101 ± 1 kcal/mol, reaction energy 12 ± 1 kcal/mol

* * *

CN1C=C1SN.OC1=CCN1
- C[NH+]1[CH-]C1(SN)C1CNC1=O: barrier 5 ± 1 kcal/mol, reaction energy -54 ± 1 kcal/mol